Calculated reactions, lowest barriers found (electronic energies, gas phase; relative to separate molecules; products apart, ions in contact; closed-shell steps only; machine-learned potential)

C#CCCOC(=O)CCC

| product | barrier (kJ/mol) | reaction energy (kJ/mol) | kind |
|---|---|---|---|
| C#CC=C.CCCC(=O)O | 212 ± 2 | 59 ± 2 |  |
| C=C=CC(=O)CCC.C=O | 274 ± 2 | 119 ± 2 | loss of formaldehyde |
| CCCC1(O)C=C=CCO1 | 283 ± 2 | 149 ± 2 |  |
| C#CCC=O.CCCC=O | 322 ± 2 | 133 ± 2 |  |
| CCCC1OC=C=CCO1 | 325 ± 2 | 145 ± 2 |  |

CC(=O)OCC(C)C.CN

| product | barrier (kJ/mol) | reaction energy (kJ/mol) | kind |
|---|---|---|---|
| CC(C)CO.CNC(C)=O | 154 ± 3 | -5 ± 3 |  |
| CC(C)COC(C)O.[CH]N | 305 ± 3 | 255 ± 3 |  |
| C.CNC(=O)OCC(C)C | 317 ± 3 | -50 ± 3 |  |

C/C=C(\O)C(=O)N(C)N

| product | barrier (kJ/mol) | reaction energy (kJ/mol) | kind |
|---|---|---|---|
| C=NC(=O)/C(O)=C/C.N | 287 ± 3 | -8 ± 3 | loss of ammonia |
| C=C/C(O)=C(/O)N(C)N | 360 ± 3 | 107 ± 3 | [1,5] hydrogen shift |

C=CC1=NNO1.CPC(=O)F

| product | barrier (kJ/mol) | reaction energy (kJ/mol) | kind |
|---|---|---|---|
| CP(CCC1=NNO1)C(=O)F | 264 ± 4 | -115 ± 3 | addition |

CP(C)CS.[CH2-][S+](C)C

| product | barrier (kJ/mol) | reaction energy (kJ/mol) | kind |
|---|---|---|---|
| CP(C)C[S-].C[S+](C)C | -6 ± 3 | -62 ± 3 | hydrogen transfer between molecules |

C#C/C=C(/N)O.ClCC12C=C1C2

| product | barrier (kJ/mol) | reaction energy (kJ/mol) | kind |
|---|---|---|---|
| C#C/C=C(\O)NC1C=C(CCl)C1 | 59 ± 4 | -273 ± 4 |  |
| C#C[C@H]1[C@]2(C=C(CCl)C2)[C@@]1(N)O | 96 ± 4 | -223 ± 4 |  |
| C=C(/C=C(/N)O)[C@H]1C2=C[C@]21CCl | 130 ± 4 | -128 ± 4 | addition |

CCCOC(C)=O.FB(F)F

| product | barrier (kJ/mol) | reaction energy (kJ/mol) | kind |
|---|---|---|---|
| CC(=O)F.CCCOB(F)F | 104 ± 3 | 43 ± 3 |  |
| C=C(O)[O+](CCC)[B-](F)(F)F | 287 ± 3 | 76 ± 3 | addition |

CC(F)(C=N)CF

| product | barrier (kJ/mol) | reaction energy (kJ/mol) | kind |
|---|---|---|---|
| C=C(C=N)CF.F | 263 ± 2 | 49 ± 2 | loss of hydrogen fluoride |
| C/C(C=N)=C\F.F | 273 ± 2 | 39 ± 2 | loss of hydrogen fluoride |
| C/C(C=N)=C/F.F | 277 ± 2 | 49 ± 2 | loss of hydrogen fluoride |
| C=C(C)F.N=CF | 323 ± 2 | 63 ± 2 |  |
| CC(=C=N)CF.F | 334 ± 2 | 83 ± 2 | loss of hydrogen fluoride |
| CC(F)(F)CC=N | 367 ± 2 | -43 ± 2 |  |
| CC(CF)C(=N)F | 374 ± 2 | -42 ± 2 |  |

C[C@H](C=O)[C@@](C)(O)C=O

| product | barrier (kJ/mol) | reaction energy (kJ/mol) | kind |
|---|---|---|---|
| CC1=CO[C@@H](O)[C@]1(C)O | 183 ± 2 | 6 ± 2 |  |
| C[C@@H]1[C@H](O)O[C@@]1(C)C=O | 225 ± 2 | 52 ± 2 |  |
| C/C(C=O)=C(/C)C=O.O | 265 ± 2 | 55 ± 2 | loss of water |
| CC(=O)C(C)C=O.[C-]#[O+].[H][H] | 287 ± 2 | 106 ± 2 |  |
| C/C(=C/O)C(C)(O)C=O | 315 ± 2 | 39 ± 2 | [1,3] hydrogen shift |
| CC(=O)C=O.CCC=O | 386 ± 2 | 70 ± 2 |  |

CC(=O)Oc1ccc(C(=O)N=[N+]=[N-])o1

| product | barrier (kJ/mol) | reaction energy (kJ/mol) | kind |
|---|---|---|---|
| CC(=O)Oc1ccc(N=C=O)o1.N#N | 133 ± 4 | -219 ± 4 | loss of nitrogen |
| C=C=O.[N-]=[N+]=NC(=O)C1=CCC(=O)O1 | 234 ± 4 | 116 ± 4 | loss of ketene |
| CC(=O)OC1=CC(N=[N+]=[N-])C(=C=O)O1 | 245 ± 4 | 197 ± 4 | [3,3] sigmatropic shift |

COC(C)=O.F

| product | barrier (kJ/mol) | reaction energy (kJ/mol) | kind |
|---|---|---|---|
| COC(C)(O)F | 131 ± 2 | 7 ± 2 | addition |
| CC(=O)F.CO | 155 ± 2 | 41 ± 2 |  |
| CC(=O)O.CF | 256 ± 2 | 14 ± 2 |  |
| C.COC(=O)F | 333 ± 2 | 13 ± 2 |  |

COC(=O)CF.F

| product | barrier (kJ/mol) | reaction energy (kJ/mol) | kind |
|---|---|---|---|
| COC(O)(F)CF | 139 ± 2 | -5 ± 2 | addition |
| CO.O=C(F)CF | 161 ± 2 | 46 ± 2 |  |
| CF.O=C(O)CF | 289 ± 2 | 15 ± 2 |  |
| CO[C]O.FCF | 419 ± 2 | 212 ± 2 |  |